Computed activation energies (electronic energies, gas phase; relative to separate molecules; from a machine-learned potential, ±4 kJ/mol)

Start: C=C(C)C1=CC(=O)OC1=O.c1cc[nH]c1
→ C=C(C)[C@]12C(=O)OC(=O)[C@H]1[C@H]1C=C[C@@H]2N1: barrier 88 kJ/mol
→ C=C(C)C1=C2OC(=O)[C@H]1[C@@H]1C=CN[C@@H]1O2: barrier 289 kJ/mol

---

Start: Cc1ccc(C2=CC(=O)OC2=O)cc1.c1cc[nH]c1
→ CC1=C[C@H]2C(=C3C(=O)OC(=O)[C@H]3[C@H]3C=CN[C@H]32)C=C1: barrier 134 kJ/mol

---

Start: O=C1C=CC(=O)O1.c1cc[nH]c1
→ O=C1OC(=O)[C@@H]2[C@H]1[C@@H]1C=C[C@H]2N1: barrier 71 kJ/mol
→ O=C=C[C@H](C(=O)O)[C@H]1C=CC=N1: barrier 141 kJ/mol
→ O=C1C=CC(O)(n2cccc2)O1: barrier 203 kJ/mol
→ O=C1CC(c2ccc[nH]2)C(=O)O1: barrier 216 kJ/mol
→ O=C1OC2=C[C@H]1[C@H]1C=CN[C@H]1O2: barrier 276 kJ/mol

---

Start: O=CC1=CC(=O)OC1=O.c1cc[nH]c1
→ O=C1OC(=O)[C@H]([C@@H]2C=CC=[NH+]2)/C1=C/[O-]: barrier 73 kJ/mol
→ O=CC1=C[C@](O)([C@H]2C=CN=C2)OC1=O: barrier 182 kJ/mol
→ O=C=C1C(=O)OC(=O)[C@H]1[C@H]1C=CNC1: barrier 183 kJ/mol
→ O=C[C@]1([C@@H]2C=CN=C2)CC(=O)OC1=O: barrier 188 kJ/mol

---

Start: O=C1C=C(S)C(=O)O1.c1cc[nH]c1
→ C1=CC[NH+]=C1.O=C1C=C([S-])C(=O)O1: barrier 82 kJ/mol
→ O=C1OC(=O)[C@H]([C@@H]2CC=CN2)C1=S: barrier 95 kJ/mol
→ O=C(O)/C(S)=C\C(=O)n1cccc1: barrier 171 kJ/mol
→ O=C1O[C@](O)([C@@H]2C=CN=C2)C=C1S: barrier 194 kJ/mol
→ O=C1OC(=O)[C@H](S)[C@H]1[C@@H]1C=CN=C1: barrier 217 kJ/mol
→ O=C1OC(=O)[C@H](n2cccc2)[C@H]1S: barrier 244 kJ/mol
→ O=C1OC2=C[C@]1(S)[C@@H]1C=CN[C@@H]1O2: barrier 291 kJ/mol
→ O=C1OC2=C[C@]1(S)[C@H]1NC=C[C@H]1O2: barrier 298 kJ/mol

---

Start: CC(=O)C1=CC(=O)OC1=O.[SiH4]
→ CC(O[SiH3])C1=CC(=O)OC1=O: barrier 149 kJ/mol
→ CC(=O)C1([SiH3])CC(=O)OC1=O: barrier 152 kJ/mol
→ CC(=O)/C(=C/C=O)C(=O)O[SiH3]: barrier 180 kJ/mol
→ CC(=O)/C(C=O)=C/C(=O)O[SiH3]: barrier 185 kJ/mol
→ CC(=O)C1C=C(O[SiH3])OC1=O: barrier 292 kJ/mol

---

Start: CC(=O)CC1=CC(=O)OC1=O.[SiH4]
→ CC(CC1=CC(=O)OC1=O)O[SiH3]: barrier 148 kJ/mol
→ CC(=O)CC1=CC(=O)OC1O[SiH3]: barrier 171 kJ/mol
→ CC(=O)C[C@H]1C(=O)OC(=O)[C@@H]1[SiH3]: barrier 183 kJ/mol
→ CC(=O)CC1([SiH3])CC(=O)OC1=O: barrier 218 kJ/mol
→ CC(=O)CC1C=C(O[SiH3])OC1=O: barrier 284 kJ/mol

---

Start: CC#CC1=CC(=O)OC1=O.[SiH4]
→ CC#CC1=CC(=O)OC1O[SiH3]: barrier 167 kJ/mol
→ CC=C=C1C(=O)OC(=O)C1[SiH3]: barrier 170 kJ/mol
→ CC([SiH3])=C=C1CC(=O)OC1=O: barrier 179 kJ/mol
→ CC#CC1([SiH3])CC(=O)OC1=O: barrier 210 kJ/mol
→ CC#CC1C=C(O[SiH3])OC1=O: barrier 300 kJ/mol